[R]C(=C)COC=C ([3,3] sigmatropic shift): calculated barriers for 55 substituents R (electronic energies, gas phase; lowest routes found; machine-learned potential)

R = phenoxy: C=COCC(=C)Oc1ccccc1 → C=C(CCC=O)Oc1ccccc1

barrier, kJ/mol
C=COCC(=C)C(=O)O → C=C(CCC=O)C(=O)O: 113 ± 2
C=COCC(=C)[N+](=O)[O-] → C=C(CCC=O)[N+](=O)[O-]: 118 ± 3
C=COCC(=C)C#N → C=C(C#N)CCC=O: 121 ± 3
C=COCC(=C)c1ccncc1 → C=C(CCC=O)c1ccncc1: 122 ± 4
C=COCC(=C)c1ccc(F)cc1 → C=C(CCC=O)c1ccc(F)cc1: 122 ± 4
C=COCC(=C)S(C)(=O)=O → C=C(CCC=O)S(C)(=O)=O: 123 ± 3
C=COCC(=C)CO → C=C(CO)CCC=O: 123 ± 1
C=COCC(=C)c1ccc(C)cc1 → C=C(CCC=O)c1ccc(C)cc1: 124 ± 2
C=COCC(=C)C(C)=O → C=C(CCC=O)C(C)=O: 128 ± 2
C=COCC(=C)c1cccs1 → C=C(CCC=O)c1cccs1: 129 ± 3
C#CC(=C)COC=C → C#CC(=C)CCC=O: 131 ± 2
C=COCC(=C)C(F)(F)F → C=C(CCC=O)C(F)(F)F: 131 ± 3
C=COCC(=C)[SiH3] → C=C([SiH3])CCC=O: 131 ± 2
C=COCC(=C)c1ccc(OC)cc1 → C=C(CCC=O)c1ccc(OC)cc1: 131 ± 2
C=COCC(=C)Br → C=C(Br)CCC=O: 132 ± 2
C=CCOC=C → C=CCCC=O: 132 ± 1
C=COCC(=C)OC(F)(F)F → C=C(CCC=O)OC(F)(F)F: 133 ± 3
C=COCC(=C)SC → C=C(CCC=O)SC: 133 ± 3
C=COCC(=C)Cl → C=C(Cl)CCC=O: 133 ± 2
C=COCC(=C)CC(C)=O → C=C(CCC=O)CC(C)=O: 133 ± 2
C=COCC(=C)P(C)C → C=C(CCC=O)P(C)C: 133 ± 3
C=COCC(=C)Cc1ccccc1 → C=C(CCC=O)Cc1ccccc1: 134 ± 2
C=COCC(=C)CF → C=C(CF)CCC=O: 135 ± 2
C=COCC(=C)CCl → C=C(CCl)CCC=O: 135 ± 2
C=COCC(=C)C1CC1 → C=C(CCC=O)C1CC1: 135 ± 2
C=COCC(=C)C(=C)C → C=C(C)C(=C)CCC=O: 135 ± 2
C=COCC(=C)C → C=C(C)CCC=O: 135 ± 1
C=COCC(=C)C(C)C → C=C(CCC=O)C(C)C: 135 ± 2
C=COCC(=C)F → C=C(F)CCC=O: 135 ± 2
C=COCC(=C)C=C → C=CC(=C)CCC=O: 136 ± 2
C=COCC(=C)CC → C=C(CC)CCC=O: 136 ± 2
C=COCC(=C)C1CCC1 → C=C(CCC=O)C1CCC1: 137 ± 2
C=COCC(=C)CC#N → C=C(CC#N)CCC=O: 137 ± 3
C#CCC(=C)COC=C → C#CCC(=C)CCC=O: 137 ± 2
C=COCC(=C)NC(C)=O → C=C(CCC=O)NC(C)=O: 137 ± 3
C=COCC(=C)C1CO1 → C=C(CCC=O)C1CO1: 138 ± 2
C=COCC(=C)C=O → C=C(C=O)CCC=O: 138 ± 1
C=COCC(=C)CN → C=C(CN)CCC=O: 139 ± 2
C=COCC(=C)C(=O)OC → C=C(CCC=O)C(=O)OC: 139 ± 2
C=CCC(=C)COC=C → C=CCC(=C)CCC=O: 140 ± 2
C=COCC(=C)S(C)=O → C=C(CCC=O)S(C)=O: 140 ± 3
C=COCC(=C)c1ccc(Cl)cc1 → C=C(CCC=O)c1ccc(Cl)cc1: 143 ± 4
C=COCC(=C)O → C=C(O)CCC=O: 144 ± 1
C=COCC(=C)C(F)F → C=C(CCC=O)C(F)F: 144 ± 3
C=COCC(=C)CCO → C=C(CCO)CCC=O: 144 ± 2
C=COCC(=C)OC → C=C(CCC=O)OC: 146 ± 2
C=COCC(=C)N → C=C(N)CCC=O: 147 ± 2
C=COCC(=C)N(C)C → C=C(CCC=O)N(C)C: 147 ± 3
C=COCC(=C)OC(C)=O → C=C(CCC=O)OC(C)=O: 148 ± 2
C=COCC(=C)C#CC → C=C(C#CC)CCC=O: 149 ± 2
C=COCC(=C)C(N)=O → C=C(CCC=O)C(N)=O: 149 ± 3
C=COCC(=C)[Si](C)(C)C → C=C(CCC=O)[Si](C)(C)C: 150 ± 3
C=COCC(=C)Oc1ccccc1 → C=C(CCC=O)Oc1ccccc1: 150 ± 2
C=COCC(=C)CC(=O)O → C=C(CCC=O)CC(=O)O: 150 ± 2
C=COCC(=C)B(O)O → C=C(CCC=O)B(O)O: 151 ± 3